Computed activation energies (gas phase, electronic energies; ±3 kJ/mol)

reactant: CC1=N[CH2:1][C@H](C)[C@@:2]1(C)[SH:3]
product: CC1=[C:2](C)C(C)[CH:1]=N1.[SH2:3]
bonds: broken C1–H4, C2–S3; formed S3–H4
barrier: 217 kJ/mol

reactant: C[C@H]1C[N:2]=[C:1](C)[C@]1(C)[SH:3]
product: C[C@H]1C[NH:2][C@@:1]2(C)[C@]1(C)[S:3]2
bonds: broken S3–H4; formed C1–S3, N2–H4
barrier: 223 kJ/mol

reactant: CC1=NC[C@@H:1](C)[C@:2]1(C)[SH:3]
product: C/C(=N/C[CH2:1]C)[C:2](C)=[S:3]
bonds: broken C1–C2, S3–H4; formed C1–H4
barrier: 311 kJ/mol